Calculated reactions (electronic energies, gas phase; relative to separate molecules; closed-shell steps only)

{"reactant": "COCCBr.O=[O+][O-]", "reactions_kj_mol": [{"product": "COC(CBr)OOO", "barrier": 74, "error": 9, "type": "addition"}, {"product": "COCC(Br)OOO", "barrier": 109, "error": 9, "type": "addition"}]}
{"reactant": "C[C@@H]1CCC[C@H](C)C1", "reactions_kj_mol": [{"product": "C=CCC(C)CCC", "barrier": 512, "error": 1}]}